Easiest reactions found, calculated (gas phase, electronic energies; reactants and products apart; closed-shell steps only; machine-learned potential)

C=CCCN=C=O.C=CN(C)C

| product | barrier (kcal/mol) | reaction energy (kcal/mol) |
|---|---|---|
| CC(C/C=C/CN=C=O)N(C)C | 37.6 ± 0.8 | -17.9 ± 0.8 |

CCC1(C)CCCCN1

| product | barrier (kcal/mol) | reaction energy (kcal/mol) |
|---|---|---|
| C=CCCC(C)(N)CC | 78.1 ± 0.6 | +15.1 ± 0.6 |
| C=C(CC)CCCCN | 79.4 ± 0.6 | +17.1 ± 0.6 |
| C.CCC1=CCCCN1 | 96.1 ± 0.8 | +14.2 ± 0.6 |
| CC.CC1=NCCCC1 | 105.1 ± 0.6 | +13.0 ± 0.6 |
| CCCC/N=C(/C)CC | 105.6 ± 0.6 | +12.0 ± 0.6 |
| C=NC(C)(CC)CCC | 109.7 ± 0.6 | +16.3 ± 0.6 |
| CCC1CCCCNC1 | 128.1 ± 0.7 | +8.5 ± 0.6 |

CN=C=O.Cl

| product | barrier (kcal/mol) | reaction energy (kcal/mol) |
|---|---|---|
| CNC(=O)Cl | 20.9 ± 0.3 | -15.2 ± 0.4 |
| C/N=C(/O)Cl | 26.8 ± 0.4 | +2.6 ± 0.3 |
| CCl.N=C=O | 67.2 ± 0.4 | -1.3 ± 0.3 |